Easiest reactions found, calculated (electronic energies, gas phase; reactants and products apart; closed-shell steps only)

Reactions of N[C@H]1O[C@@]12CC2=O
  C=C([O-])C(=O)C=[NH2+]   Ea = 13.4 ± 0.5 kcal/mol, energy change -15.1 ± 2.1 kcal/mol
  C=C1OC(N)C1=O   Ea = 17.0 ± 0.5 kcal/mol, energy change -38.6 ± 0.5 kcal/mol
  NC1C(=O)CC1=O   Ea = 20.7 ± 0.5 kcal/mol, energy change -45.9 ± 0.5 kcal/mol
  C=C=C=O.NC=O   Ea = 21.4 ± 0.5 kcal/mol, energy change -22.7 ± 0.5 kcal/mol
  C=C1C(=O)OC1N   Ea = 37.5 ± 0.5 kcal/mol, energy change -55.9 ± 0.5 kcal/mol
  N=CC1(O)CC1=O   Ea = 58.2 ± 0.5 kcal/mol, energy change -20.0 ± 0.5 kcal/mol


Reactions of O=C1BNC1=O.S=CCC1CO1
  O=C1NB[C@]1(O)S/C=C\[C@@H]1CO1   Ea = 17.9 ± 0.8 kcal/mol, energy change -19.4 ± 0.8 kcal/mol


Reactions of CC1=[NH+]C(=O)C2=NO[BH2-]N21
  CC1NC(=O)C2=NOBN21   Ea = 50.1 ± 0.7 kcal/mol, energy change -33.8 ± 0.7 kcal/mol
  CC1=[N+]2[BH2-]ON=C2C(O)=N1   Ea = 51.4 ± 0.7 kcal/mol, energy change +7.1 ± 0.7 kcal/mol
  CC1=[NH+]C(=O)C2[N-]OBN12   Ea = 55.8 ± 0.7 kcal/mol, energy change +28.8 ± 0.7 kcal/mol
  Cc1[nH+]c([O-])c2n1BON2   Ea = 68.7 ± 0.7 kcal/mol, energy change +0.2 ± 0.7 kcal/mol
  C=C1[NH2+]C(=O)C2=NO[BH2-]N12   Ea = 90.4 ± 0.7 kcal/mol, energy change +52.8 ± 0.7 kcal/mol


Reactions of C/C(OC#N)=C(/C)SC#N
  C=C=C(C)OC#N.N=C=S   Ea = 62.1 ± 0.7 kcal/mol, energy change +30.2 ± 0.7 kcal/mol
  C/C(OC#N)=C1/CN[C]S1   Ea = 73.4 ± 2.1 kcal/mol, energy change +20.7 ± 0.7 kcal/mol


Reactions of CC(C)(C#CF)C(N)OCF
  CC(C)=C=CF.N=COCF   Ea = 45.4 ± 0.8 kcal/mol, energy change +0.3 ± 0.8 kcal/mol
  C[C@]1([C@H](N)OCF)C/C1=C/F   Ea = 77.5 ± 2.1 kcal/mol, energy change -12.3 ± 0.8 kcal/mol
  CC(C)C#CF.N=COCF   Ea = 99.9 ± 0.8 kcal/mol, energy change +15.9 ± 0.8 kcal/mol


Reactions of CC(=C=N)C1CCN1C
  CNCC/C=C(\C)C#N   Ea = 36.5 ± 0.6 kcal/mol, energy change -30.6 ± 0.6 kcal/mol
  C=NCC/C=C(/C)C=N   Ea = 45.4 ± 0.7 kcal/mol, energy change -16.5 ± 0.6 kcal/mol
  C=NCC/C=C(\C)C=N   Ea = 55.3 ± 0.7 kcal/mol, energy change -18.9 ± 0.6 kcal/mol
  CCN(C)/C=C(\C)C#N   Ea = 63.2 ± 0.6 kcal/mol, energy change -31.3 ± 0.6 kcal/mol


Reactions of C=C=C1C(C)CCC1(C)C
  CC1(C)CCC2CCC=C21   Ea = 107.7 ± 0.4 kcal/mol, energy change -22.4 ± 0.4 kcal/mol
  C=C=C(C(=C)C)C(C)CC   Ea = 111.1 ± 0.4 kcal/mol, energy change +15.4 ± 0.4 kcal/mol


Reactions of C=C(C)C/C=[NH+]\CN
  C=C(C)C/C=N\C[NH3+]   Ea = 28.1 ± 0.6 kcal/mol, energy change +6.6 ± 0.6 kcal/mol
  C=C(C)C1CNC[NH2+]1   Ea = 48.2 ± 0.6 kcal/mol, energy change -2.3 ± 0.6 kcal/mol
  C=C1CC[NH+](CN)C1   Ea = 65.3 ± 0.6 kcal/mol, energy change -9.9 ± 0.6 kcal/mol
  C=C(C)/C=C/[NH2+]CN   Ea = 100.8 ± 2.1 kcal/mol, energy change +3.5 ± 0.6 kcal/mol